CCOS(C)(=O)=O with 12 partners: lowest calculated barriers found (electronic energies, gas phase; relative to the pair in contact; products in contact; ±3 kJ/mol)

| partner | products | barrier (kJ/mol) | reaction energy (kJ/mol) |
|---|---|---|---|
| hydroperoxide ion | C=S(=O)([O-])OCC.OO | 2 | -42 |
| acetaldehyde enolate | C=CO.C=S(=O)([O-])OCC | 24 | 11 |
| acetate | C=S(=O)([O-])OCC.CC(=O)O | 28 | 21 |
| methoxide | CCOC.CS(=O)(=O)[O-] | 30 | -216 |
| amide ion | C[CH-]OS(C)(=O)=O.N | 33 | -15 |
| cyanomethanide | CCCC#N.CS(=O)(=O)[O-] | 37 | -261 |
| cyanide | C#N.C=S(=O)([O-])OCC | 50 | 35 |
| nitrite | CCON=O.CS(=O)(=O)[O-] | 53 | -88 |
| azide ion | CCN=[N+]=[N-].CS(=O)(=O)[O-] | 57 | -99 |
| hydroxide | CCO.CS(=O)(=O)[O-] | 62 | -179 |
| borohydride | B.CC.CS(=O)(=O)[O-] | 102 | -63 |
| bromide | CBr.CCOS(=O)[O-] | 131 | 76 |